Lowest calculated barriers found (electronic energies, gas phase; reactants and products apart; closed-shell steps only; machine-learned potential)

NC(N)CC1CC1
1. N.N=CCC1CC1; reaction energy +55 ± 2 kJ/mol; Ea = 239 ± 2 kJ/mol  (loss of ammonia)
2. C=C(C)CC(N)N; reaction energy -32 ± 2 kJ/mol; Ea = 293 ± 9 kJ/mol
3. N.N/C=C/C1CC1; reaction energy +62 ± 2 kJ/mol; Ea = 301 ± 2 kJ/mol  (loss of ammonia)
4. N=C(N)CC1CC1.[H][H]; reaction energy +77 ± 2 kJ/mol; Ea = 353 ± 2 kJ/mol  (loss of hydrogen)


C/C=N/CN(C)NC
1. CC1NCN(C)N1C; reaction energy -42 ± 2 kJ/mol; Ea = 213 ± 2 kJ/mol
2. C=NCC.C=NNC; reaction energy +67 ± 2 kJ/mol; Ea = 239 ± 3 kJ/mol
3. C/N=N\C.C=NCC; reaction energy +97 ± 2 kJ/mol; Ea = 241 ± 2 kJ/mol
4. C/C=N/CNC.C=N; reaction energy -5 ± 2 kJ/mol; Ea = 287 ± 2 kJ/mol
5. C=CN=C.CNNC; reaction energy +112 ± 2 kJ/mol; Ea = 287 ± 2 kJ/mol
6. C=CNCN(C)NC; reaction energy +19 ± 2 kJ/mol; Ea = 294 ± 2 kJ/mol  ([1,3] hydrogen shift)
7. C=NC/N=C/C.CN; reaction energy -1 ± 2 kJ/mol; Ea = 322 ± 2 kJ/mol  (loss of methylamine)


C/C=C1\CNCSS1
1. CCC(=S)CNC=S; reaction energy -2 ± 2 kJ/mol; Ea = 194 ± 2 kJ/mol


CC1=C[C@@H]2C[C@@H]2[C@H]1C
1. CC1=C(C)CCC=C1; reaction energy -47 ± 1 kJ/mol; Ea = 229 ± 2 kJ/mol
2. C=C/C=C\C(C)=C\C; reaction energy +38 ± 1 kJ/mol; Ea = 229 ± 8 kJ/mol
3. CC1=CCC=CC1C; reaction energy -44 ± 1 kJ/mol; Ea = 230 ± 1 kJ/mol
4. CC1=C(C)C(C)C=C1; reaction energy -48 ± 1 kJ/mol; Ea = 268 ± 1 kJ/mol
5. C=C1C=C[C@H](C)[C@H]1C; reaction energy -35 ± 1 kJ/mol; Ea = 273 ± 2 kJ/mol
6. C[C@@H]1C=CC=C[C@@H]1C; reaction energy -35 ± 1 kJ/mol; Ea = 288 ± 2 kJ/mol


C=C(CO)C(=C=N)CN
1. C=C(C#N)C(=C)CO.N; reaction energy -47 ± 3 kJ/mol; Ea = 139 ± 3 kJ/mol  (loss of ammonia)
2. C/C(CO)=C(\C#N)CN; reaction energy -103 ± 3 kJ/mol; Ea = 167 ± 3 kJ/mol  ([1,5] hydrogen shift)
3. C=C1COC(N)=C1CN; reaction energy -113 ± 3 kJ/mol; Ea = 183 ± 3 kJ/mol
4. C=C(CO)C1(CN)C=N1; reaction energy +79 ± 3 kJ/mol; Ea = 277 ± 3 kJ/mol
5. CC1(C(=C=N)CN)CO1; reaction energy +49 ± 3 kJ/mol; Ea = 278 ± 3 kJ/mol
6. C/C(CO)=C1/C(=N)C1N; reaction energy +84 ± 3 kJ/mol; Ea = 286 ± 3 kJ/mol
7. C/C(CO)=C1\CNC1=N; reaction energy -56 ± 3 kJ/mol; Ea = 322 ± 3 kJ/mol


C1=CNOC1.O[C@@H]1CO[C@H]1S
1. S[C@@H]1OC[C@H]1O[C@@H]1CCON1; reaction energy -95 ± 3 kJ/mol; Ea = 134 ± 3 kJ/mol  (addition)
2. S[C@@H]1OC[C@H]1O[C@H]1CNOC1; reaction energy -62 ± 3 kJ/mol; Ea = 235 ± 3 kJ/mol  (addition)
3. S[C@@H]1OC[C@H]1O[C@@H]1CNOC1; reaction energy -67 ± 3 kJ/mol; Ea = 241 ± 3 kJ/mol  (addition)